Lowest calculated barriers found (electronic energies, gas phase; products apart; ±0.6 kcal/mol)

Start: [BH3-]C/C(C)=[NH+]/C(C)=O
1. BCC(C)NC(C)=O; barrier 0.8 kcal/mol, reaction energy -18.2 kcal/mol
2. BCC(C)=N.CC=O; barrier 43.0 kcal/mol, reaction energy 15.5 kcal/mol